Substituent effects on [R]C(CS(C)(=O)=O)C(=O)[O-] ([1,4] hydrogen shift), computed (gas phase, electronic energies; lowest routes found; machine-learned potential)

R = methyl: CC(CS(C)(=O)=O)C(=O)[O-] → CC(C=S(C)(=O)[O-])C(=O)O

barrier, kcal/mol
CC(CS(C)(=O)=O)C(=O)[O-] → CC(C=S(C)(=O)[O-])C(=O)O: 23.6 ± 0.7
CS(=O)(=O)CC([SiH3])C(=O)[O-] → CS(=O)([O-])=CC([SiH3])C(=O)O: 24.1 ± 0.7
CS(=O)(=O)CC(S)C(=O)[O-] → CS(=O)([O-])=CC(S)C(=O)O: 21.7 ± 0.7
CS(=O)(=O)CC(C(=O)[O-])c1ccc(C(F)(F)F)cc1 → CS(=O)([O-])=CC(C(=O)O)c1ccc(C(F)(F)F)cc1: 25.0 ± 1.3
CS(=O)(=O)CC(C#N)C(=O)[O-] → CS(=O)([O-])=CC(C#N)C(=O)O: 23.7 ± 0.8
CS(=O)(=O)CCC(=O)[O-] → CS(=O)([O-])=CCC(=O)O: 22.1 ± 0.6